Loss of hydrogen bromide, calculated reaction energy (gas phase, electronic energies; products apart; closed-shell steps only; from a machine-learned potential, ±0.6 kcal/mol)

(reaction energy; kcal/mol)
- C[C@@]1(P)O[C@H]1C(=O)Br → Br.CC1(P)OC1=C=O: 50.0
- C[C@@](O)(ON)[C@H](O)Br → Br.CC(O)(C=O)ON: 12.9
- C[C@@](O)(ON)[C@H](O)Br → Br.CC(O)C(=O)ON: 0.0
- BrC12OCNC=C1OCS2 → Br.C=N/C=C1/OCSC1=O: 11.5
- C/N=C(\Br)C#CCC=N → Br.CN=C=C=C=CC=N: 30.3
- CNC(Cl)(Br)OC=O → Br.C/N=C(/Cl)OC=O: 10.0